Calculated reaction path (electronic energies, gas phase; ±0.7 kcal/mol)

CO[C@@](C)([O-])O[C@@H]1CN1 → CC(=O)O[C-]1CN1.CO (loss of methanol)

Start (Å)
C -2.56 0.94 -0.03
N -2.57 -0.06 1.09
C -1.53 -0.11 0.05
O -0.27 0.22 0.47
C 0.69 0.33 -0.75
C 1.92 0.98 -0.09
O 0.19 0.91 -1.75
H -2.21 1.94 0.19
H -3.39 0.85 -0.71
H -2.12 0.38 1.89
H -1.59 -0.96 -0.62
H 1.68 2.02 0.09
H 2.20 0.51 0.85
H 2.75 0.92 -0.79
C 1.52 -1.86 -0.03
O 0.99 -1.08 -1.07
H 0.97 -1.72 0.91
H 2.58 -1.65 0.15
H 1.43 -2.91 -0.33

Saddle point (Å), 21.0 kcal/mol above the start
C -2.31 0.81 -0.08
N -2.17 -0.21 0.99
C -1.14 -0.10 -0.07
O 0.03 0.59 0.52
C 0.72 1.38 -0.28
C 2.10 1.64 0.28
O 0.35 1.83 -1.34
H -2.15 1.84 0.20
H -3.12 0.64 -0.78
H -1.83 0.26 1.82
H -0.64 -1.13 -0.87
H 2.45 2.62 -0.03
H 2.12 1.53 1.36
H 2.77 0.88 -0.15
C 0.71 -2.60 -0.40
O -0.01 -2.00 -1.41
H 0.38 -2.27 0.60
H 1.80 -2.38 -0.45
H 0.62 -3.70 -0.41

Product (Å), 19.5 kcal/mol from the start
C -2.21 0.89 -0.03
N -2.06 -0.17 0.99
C -1.07 -0.06 -0.12
O 0.13 0.64 0.49
C 0.79 1.49 -0.27
C 2.11 1.88 0.37
O 0.45 1.91 -1.35
H -1.99 1.91 0.27
H -3.05 0.78 -0.69
H -1.66 0.27 1.82
H -0.58 -1.42 -1.10
H 2.39 2.87 0.04
H 2.06 1.82 1.45
H 2.87 1.17 0.03
C 0.52 -2.88 -0.45
O -0.20 -2.29 -1.49
H 0.16 -2.53 0.53
H 1.60 -2.66 -0.50
H 0.41 -3.97 -0.48

Bond lengths, start to saddle to product (Å; atoms in order): C3–H11 1.08, 1.40, 1.75; C5–O16 1.48, 3.64, 4.09; H11–O16 2.63, 1.19, 1.03


S=C(Br)C(=S)/N=C1\O[C@H]2C[C@@H]12 → O=CCC=C=NC(=S)C(=S)Br

Start (Å)
S 0.63 1.29 -3.62
C -0.78 1.11 -2.89
Br -2.39 0.60 -3.77
C -0.99 1.30 -1.43
S -1.27 2.77 -0.82
N -1.02 0.10 -0.74
C -0.14 -0.20 0.11
O 1.00 0.49 0.46
C 1.41 -0.64 1.29
C 0.44 -0.80 2.38
C 0.11 -1.36 1.00
H 2.44 -0.96 1.23
H -0.09 0.07 2.75
H 0.66 -1.56 3.11
H -0.12 -2.39 0.80

Saddle point (Å), 29.6 kcal/mol above the start
S 0.75 1.32 -3.99
C -0.55 0.98 -3.13
Br -2.20 0.36 -3.87
C -0.64 1.09 -1.64
S -0.76 2.57 -0.95
N -0.69 -0.13 -1.02
C -0.25 -0.28 0.17
O 0.93 0.56 0.60
C 1.38 -0.25 1.53
C 0.35 -0.82 2.40
C -0.40 -1.24 1.15
H 2.45 -0.46 1.53
H -0.17 -0.11 3.04
H 0.73 -1.66 2.99
H -1.03 -2.11 1.05

Product (Å), -9.7 kcal/mol from the start
S -0.04 1.57 -4.63
C -0.74 0.97 -3.33
Br -2.38 -0.02 -3.35
C -0.22 1.07 -1.93
S -0.04 2.50 -1.20
N 0.11 -0.17 -1.40
C -0.15 -0.53 -0.25
O 1.93 0.31 1.14
C 1.44 -0.12 2.15
C 0.14 -0.87 2.21
C -0.53 -1.05 0.89
H 1.95 0.02 3.12
H -0.51 -0.35 2.92
H 0.35 -1.84 2.67
H -1.42 -1.66 0.84

Changing bonds at start, saddle and product (Å; atoms numbered as listed): C7–O8 1.37, 1.51, 2.63; C9–C11 1.51, 2.08, 2.52


CC(Cl)N=C=C=C(F)Br → C=CCl.N#C/C=C(/F)Br

Start (Å)
C 1.61 -0.45 0.90
C 0.70 -1.58 0.49
Cl -0.15 -2.23 1.93
N -0.30 -1.22 -0.50
C -0.75 -0.09 -0.63
C -1.22 1.08 -0.80
C -1.87 2.13 -1.24
F -1.73 3.34 -0.73
Br -3.12 2.13 -2.64
H 2.36 -0.81 1.60
H 1.04 0.35 1.36
H 2.12 -0.05 0.02
H 1.25 -2.42 0.09

Saddle point (Å), 36.4 kcal/mol above the start
C 1.31 -0.24 0.80
C 0.91 -1.58 0.59
Cl 0.10 -2.41 1.84
N -0.65 -1.63 -0.85
C -0.95 -0.48 -0.91
C -0.83 0.83 -0.61
C -1.42 1.98 -0.89
F -0.99 3.12 -0.38
Br -2.91 2.23 -2.00
H 1.31 0.07 1.84
H 0.45 0.48 0.31
H 2.21 0.04 0.25
H 1.41 -2.24 -0.11

Product (Å), -17.8 kcal/mol from the start
C 2.61 -0.59 0.89
C 1.51 -1.33 0.85
Cl 0.30 -1.26 2.08
N -0.64 -1.23 -1.85
C -0.95 -0.32 -1.22
C -1.28 0.80 -0.41
C -2.29 1.62 -0.71
F -2.58 2.65 0.07
Br -3.42 1.47 -2.17
H 2.80 0.10 1.70
H -0.71 0.98 0.49
H 3.33 -0.68 0.09
H 1.27 -2.03 0.06

Changing bonds at start, saddle and product (Å; atoms numbered as listed): C1–H11 1.09, 1.23, 3.69; C2–N4 1.45, 2.13, 3.46; C6–H11 3.21, 1.61, 1.08